Calculated relative energies of isomers, kJ/mol (gas phase, electronic energies; best shapes found; machine-learned potential, ±2 kJ/mol)

| isomer | energy |
|---|---|
| N=C(CN)CBr | 0 |
| N/C=C(/N)CBr | 8 |
| NC/C(N)=C\Br | 16 |

| isomer | energy |
|---|---|
| CC[C@@H]1SCC[C@H]1C(C)C | 0 |
| CC[C@@H]1S[C@H](C)[C@H]1C(C)C | 43 |
| C/C=C/[C@H](C(C)C)[C@@H](C)S | 73 |